Isomers, calculated energies in kcal/mol (gas phase, no zero-point energy; best shapes found)

C=C(/C=N/O)NC < C/N=C(/C)CN=O < C=C(CN=O)NC < C=C(C[NH+]=O)[N-]C < C[NH+]=C1CN([O-])C1
0.0, 14.3 ± 0.5, 14.7 ± 0.5, 44.9 ± 2.1, 46.1 ± 0.5

C=C(C)C(C)(O)CC#N < C=C(C)C1(C)C/C1=N/O < C=C(C)[C@@]1(C)C[C@H]1N=O
0.0, 64.4 ± 0.6, 65.2 ± 0.6

CNCCN=C=C(C)CS < CNCC[NH+]=C=C(C)C[S-] < CNCC[N+]#CC(C)C[S-]
0.0, 35.8 ± 0.7, 37.3 ± 0.7

NC1(O)CCCCN1 < NC(O)N1CCCC1 < NC1CCCCN1O < NC1CCCC[NH+]1[O-] < C=CCCC(N)NO
0.0, 13.4 ± 0.6, 38.7 ± 0.6, 53.7 ± 0.6, 59.8 ± 0.6

N=C1CCONSC1F < N=C(CCON)C(F)=S < NC1=C(F)SNOCC1 < [NH-]/C(=C/CON)C(F)=[SH+]
0.0, 4.3 ± 0.6, 4.8 ± 0.6, 65.4 ± 2.1

CC(C)=C1SC1(CF)CF < C=C(CF)C(SF)=C(C)C < C=C(C)/C(SF)=C(\C)CF < CC1(C)CC(CF)=C1SF
0.0, 10.0 ± 0.7, 10.8 ± 0.7, 15.7 ± 0.7

C=CC#CC(=N)OC < CC=C=C1N=C1OC < COC1=C=C=CCN1
0.0, 36.6 ± 0.6, 44.1 ± 0.6

C=C(O)/C(=C/CN)C(F)Br < NC[C@@H]1CC(O)=C1[C@H](F)Br < NCC[C@@]1([C@H](F)Br)CC1=O
0.0, 1.9 ± 0.7, 12.7 ± 0.7

C=C/N=C(\C)NN < C=C/N=C(/C)NN < C[C@@]12C[C@@H](NN1)N2 < CC1(NN)CC=N1
0.0, 5.0 ± 0.5, 13.7 ± 0.5, 16.7 ± 0.5

C/C(CCN)=C(\F)C=O < C[C@@H]1C(F)=CO[C@@H]1CN ≈ CC(=C/CN)/C(F)=C\O < C=C(CCN)/C(F)=C/O
0.0, 5.2 ± 0.6, 5.2 ± 0.6, 7.8 ± 0.6